[1,6] hydrogen shift, calculated barrier and reaction energy (gas phase, no zero-point energy; closed-shell steps only; from a machine-learned potential)

(barrier, reaction energy; kcal/mol)
C=CO/C(F)=C/C>>C=C[C-](F)/[O+]=C\C  70 ± 1  44 ± 2
C=C(F)S/C(C)=C/CO>>C/C(F)=[S+]\[C-](C)/C=C\O  51 ± 1  28 ± 2
C=C=CC(=O)C(C)(C)NS>>C=C/C=C(/[O-])C(C)(C)[NH+]=S  33 ± 2  9 ± 2
CC(NO)NC#CN=N>>CC(N[O-])[NH+]=C=CN=N  56 ± 2  27 ± 2
C=C(F)S/C(C)=C/CO>>C/C(F)=[S+]\[C-](C)/C=C/O  51 ± 1  30 ± 2
S=C=C(Br)C1=NC(Cl)OCC1>>S[C]/C(Br)=C1/CCOC(Cl)=N1  58 ± 1  31 ± 1
C=C=COC#CF>>C#C/C=[O+]\[C-]=C\F  48 ± 1  16 ± 2